Isomers by computed energy, kcal/mol (gas phase, electronic energies; best shapes found; machine-learned potential, ±0.5 kcal/mol)

CN(C)/C=C/C=N < CN1CC1/C=C\N < CN(C)C1C=CN1
0.0, 16.0, 24.8